Computed reactions, easiest found (gas phase, no zero-point energy; products apart, ions in contact; closed-shell steps only)

Reactions of C[C@@H]1O[C@](C)(Br)[C@@H]1P
* Br.C=C1O[C@@H](C)[C@H]1P, ΔE +22 ± 1 kcal/mol, barrier 30 ± 1 kcal/mol
* Br.C=CC(P)C(C)=O, ΔE +5 ± 1 kcal/mol, barrier 45 ± 1 kcal/mol
* CC(=O)[C@H](P)[C@H](C)Br, ΔE -17 ± 1 kcal/mol, barrier 54 ± 1 kcal/mol
* C/C=C\P.CC(=O)Br, ΔE +3 ± 1 kcal/mol, barrier 56 ± 1 kcal/mol
* C/C(Br)=C/P.CC=O, ΔE +11 ± 1 kcal/mol, barrier 65 ± 1 kcal/mol
* C=C(Br)[C@H](P)[C@H](C)O, ΔE +1 ± 1 kcal/mol, barrier 72 ± 1 kcal/mol


Reactions of CC/C(F)=N/C1CC=N1
* C=C/N=C/N=C(\F)CC, ΔE -10 ± 1 kcal/mol, barrier 28 ± 1 kcal/mol
* C/C=C(\F)NC1CC=N1, ΔE +9 ± 1 kcal/mol, barrier 72 ± 1 kcal/mol


Reactions of C/C=C(C#CCN)\C=N\S
* C=C/C(C#CCN)=C\NS, ΔE +4 ± 1 kcal/mol, barrier 33 ± 1 kcal/mol
* C#CC(=C/C)/C=N/S.C=N, ΔE +25 ± 1 kcal/mol, barrier 80 ± 1 kcal/mol


Reactions of CC(=O)C1C=[NH+]C(CN)=C1
* C=N.CC(=O)C1C=C[NH+]=C1, ΔE +24 ± 1 kcal/mol, barrier 70 ± 1 kcal/mol


Reactions of CCCC#CSC(C)(C)S
* CC(C)=S.CCCC=C=S, ΔE +9 ± 1 kcal/mol, barrier 31 ± 1 kcal/mol
* C=C(C)S.CCCC=C=S, ΔE +13 ± 1 kcal/mol, barrier 45 ± 1 kcal/mol
* CC(C)=S.CCCC#CS, ΔE +21 ± 1 kcal/mol, barrier 48 ± 1 kcal/mol
* CCCC=C1SC(C)(C)S1, ΔE -22 ± 1 kcal/mol, barrier 63 ± 2 kcal/mol
* CCCC#CSC(C)CS, ΔE +1 ± 1 kcal/mol, barrier 90 ± 1 kcal/mol


Reactions of C=C=C(O)CC(=C)C
* C=C(C)C.C=C=C=O, ΔE +19 ± 1 kcal/mol, barrier 41 ± 1 kcal/mol
* C=C/C(O)=C/C(=C)C, ΔE -20 ± 1 kcal/mol, barrier 60 ± 1 kcal/mol
* C#CC.C=CC(=C)O, ΔE +19 ± 1 kcal/mol, barrier 63 ± 1 kcal/mol
* C=C1CC(C)CC1=O, ΔE -44 ± 1 kcal/mol, barrier 66 ± 2 kcal/mol